Loss of carbon dioxide, calculated reaction energy (electronic energies, gas phase; products apart; closed-shell steps only; machine-learned potential, ±0.5 kcal/mol)

reaction energy in kcal/mol
C#CC(O)OC(=O)F>>O=C=O.OC=C=CF  -5.3
CC(C(=O)O)=C1CC1>>CC=C1CC1.O=C=O  -1.0
O=C(Br)CC(O)C(=O)O>>O=C(Br)CCO.O=C=O  -4.6
CC(C)C(C)(C)OC=O>>CC(C)C(C)C.O=C=O  -16.1